Computed reactions, easiest found (electronic energies, gas phase; products apart; closed-shell steps only)

From CCSc1ccnnc1C

| product | barrier (eV) | reaction energy (eV) | kind |
|---|---|---|---|
| C=C.CC1N=NC=CC1=S | 2.88 ± 0.03 | 2.38 ± 0.03 | loss of ethylene |
| CC1=C2SCCC2C=NN1 | 4.16 ± 0.03 | 0.10 ± 0.03 |  |
| CC1=C=CC=NN1.CC=S | 4.23 ± 0.03 | 3.16 ± 0.03 |  |


From C/C(CCN)=C(\O)C#N

| product | barrier (eV) | reaction energy (eV) | kind |
|---|---|---|---|
| C=C(C)C(O)C#N.C=N | 2.48 ± 0.03 | 1.28 ± 0.03 |  |
| CC(CCN)C(=O)C#N | 3.10 ± 0.03 | -0.16 ± 0.03 | [1,3] hydrogen shift |
| C/C(CCN)=C(\[O-])C#[NH+] | 3.42 ± 0.03 | 2.03 ± 0.03 | [1,4] hydrogen shift |
| C#N.CC(=C=O)CCN | 3.55 ± 0.03 | 1.03 ± 0.03 | loss of hydrogen cyanide |
| C=C(CCN)C(O)=C=N | 4.13 ± 0.03 | 1.39 ± 0.03 | [1,5] hydrogen shift |
| C[C@@]1([C@@H](O)C#N)CCN1 | 4.30 ± 0.03 | 0.34 ± 0.03 |  |


From CC(=O)N(N)C(C)=O

| product | barrier (eV) | reaction energy (eV) | kind |
|---|---|---|---|
| C=C(O)N(N)C(C)=O | 3.09 ± 0.02 | 0.97 ± 0.02 | [1,3] hydrogen shift |
| CC(=O)N1NC1(C)O | 3.19 ± 0.02 | 1.25 ± 0.02 |  |
| CC(=O)/N=C(\C)ON | 3.36 ± 0.02 | 1.35 ± 0.02 | [1,3] shift of a group |
| C=C=O.CC(=O)NN | 3.37 ± 0.02 | 1.46 ± 0.02 | loss of ketene |


From COCC[C@@H]1[C@]2(C)N[C@]12S

| product | barrier (eV) | reaction energy (eV) | kind |
|---|---|---|---|
| COCC/C=C(\S)C(C)=N | 1.30 ± 0.03 | -2.03 ± 0.03 |  |
| COCC/C=C(\C)C(=N)S | 1.48 ± 0.03 | -1.93 ± 0.03 |  |
| COCC[C@H]1C(=S)[C@@]1(C)N | 1.51 ± 0.03 | -0.87 ± 0.03 |  |
| C[C]N/C(S)=C\CCOC | 1.79 ± 0.03 | 0.19 ± 0.03 |  |
| COCC/C=C(/C)C(=N)S | 1.98 ± 0.09 | -1.85 ± 0.03 |  |


From C#C[C@@]12CO[C@@H](C=C1F)N2

| product | barrier (eV) | reaction energy (eV) | kind |
|---|---|---|---|
| C#Cc1[nH]ccc1F.C=O | 0.69 ± 0.03 | -0.38 ± 0.03 | retro-[4+2] cycloaddition |
| C#CC1(C(=C)F)COC=N1 | 2.67 ± 0.03 | -0.48 ± 0.03 |  |
| C#CC1=NC(/C=C/F)OC1 | 2.88 ± 0.03 | -0.28 ± 0.03 |  |


From C=C=C(C)B1NC/C1=C\N

| product | barrier (eV) | reaction energy (eV) | kind |
|---|---|---|---|
| C#CCNB(N)C(C)=C=C | 2.69 ± 0.03 | -0.58 ± 0.03 |  |
| C#C/C(C)=[B-]1/NCC1C=[NH2+] | 3.04 ± 0.03 | 1.54 ± 0.03 | [1,5] hydrogen shift |
| C=C=C(C)B(C=C=N)NC | 3.48 ± 0.03 | -0.30 ± 0.03 |  |
| C=C=C(C)B=NC/C=C\N | 3.52 ± 0.03 | 0.39 ± 0.03 |  |